Calculated barriers (electronic energies, gas phase; from a machine-learned potential, ±0.6 kcal/mol)

Reactant: CC1OCNSC1=N
Product: CC1OC[NH+]([S-])C1=N
Barrier: 46.3 kcal/mol

Reactant: CC1OCNSC1=N
Product: C/C=C(/N)SNC=O
Barrier: 54.7 kcal/mol

Reactant: CC1OCNSC1=N
Product: CC(OC=N)C(N)=S
Barrier: 58.4 kcal/mol

Reactant: CC1OCNSC1=N
Product: CC1=C(N)SNCO1
Barrier: 71.4 kcal/mol

Reactant: CC1OCNSC1=N
Product: C[C@@H]1O[C@@H](N)SC1=N
Barrier: 85.2 kcal/mol